Isomers, calculated energies in kcal/mol (gas phase, no zero-point energy; best shapes found)

isomer,energy
Cc1ccc(C(C)F)cc1,0.0
C[C@@H](F)C1=C[C@@H]2C[C@@H]2C=C1,37.0 ± 0.7
C[C@H]1C=C[C@@]2(C=C1)C[C@@H]2F,45.7 ± 0.7

isomer,energy
CCCC(=S)C=N,0.0
CC/C=C(\S)C=N,1.1 ± 0.5
CC/C=C1/SC1N,9.8 ± 0.5
CCCC(S)=C=N,11.7 ± 0.5

isomer,energy
C=C(CCl)C(=O)Cl,0.0
O=C(Cl)C1(Cl)CC1,8.1 ± 0.5
O=C=C(Cl)CCCl,16.6 ± 0.5
O[C@@]1(Cl)[C@H]2C[C@]21Cl,45.7 ± 0.5

isomer,energy
N=C1CC(F)CN1,0.0
N#CCC(F)CN,4.6 ± 0.5
N=C=CC(F)CN,31.2 ± 0.5
FC1C[C]NNC1,63.7 ± 0.5
N#CC[C-](F)C[NH3+],70.9 ± 0.5

isomer,energy
CC(=O)O/C=N/Oc1ccc(C)o1,0.0
CC#CCC(=O)O/N=C/OC(C)=O,14.3 ± 0.9
CC(=O)OC1NOC(=O)C=C=C1C,19.8 ± 0.9

isomer,energy
C#CC(=O)CBr,0.0
O=C1C/C1=C\Br,14.4 ± 0.4
O=C1C/C1=C/Br,16.0 ± 0.4
C#CC1(Br)CO1,25.7 ± 0.4
BrC=C=C1CO1,32.5 ± 0.4
BrC1C#CCO1,66.8 ± 0.4